Retro-[2+2] cycloaddition, calculated (gas phase, electronic energies; closed-shell steps only; machine-learned potential)

(barrier; kJ/mol)
CC#C/N=C1\CCN1O → C=C.CC#CN=C=NO: 213 ± 3
N#C/C(=C/N)C1=NCC1 → C=C.N#CC(C#N)=CN: 242 ± 9
C[C@@H]1C[C@@H](P)N1 → C=CP.CC=N: 253 ± 9
O=C1C=COC2OCN12 → C=O.O=c1ccocn1: 142 ± 3
C[C@@]12C[C@]1(CCl)CO2 → C=O.CC1=C(CCl)C1: 280 ± 9
O/N=C1/CCO1 → C=C.O=C=NO: 235 ± 2